Computed reactant, transition state and product (electronic energies, gas phase; ±0.7 kcal/mol)

B/C=N/NC(O)NC#N → B/C=N/N/C=N\C#N.O (loss of water)

16
reactant, positions in Å
B -1.766 -2.320 1.818
C -1.526 -1.136 0.876
N -0.344 -1.003 0.353
N -0.148 0.016 -0.501
C 1.236 0.351 -0.657
O 1.803 0.939 0.487
N 1.373 1.283 -1.752
C 0.549 2.350 -1.740
N -0.225 3.214 -1.755
H -2.830 -2.480 2.322
H -0.868 -3.066 2.033
H -2.291 -0.397 0.619
H -0.794 0.800 -0.435
H 1.763 -0.563 -0.919
H 1.745 0.298 1.204
H 2.334 1.531 -1.928

16
transition state, 44 kcal/mol above the reactant
B -2.028 -2.184 1.846
C -1.630 -0.970 0.981
N -0.462 -0.989 0.424
N -0.145 0.081 -0.340
C 1.117 0.186 -0.804
O 2.219 1.035 0.343
N 1.442 1.165 -1.744
C 0.443 1.999 -2.062
N -0.433 2.711 -2.345
H -3.089 -2.210 2.380
H -1.255 -3.075 1.961
H -2.276 -0.104 0.819
H -0.765 0.883 -0.396
H 1.647 -0.755 -0.840
H 2.995 0.523 0.602
H 2.234 1.521 -0.801

16
product, -3 kcal/mol relative to the reactant
B -2.559 -2.361 1.458
C -2.118 -1.117 0.658
N -0.847 -0.892 0.554
N -0.490 0.209 -0.148
C 0.820 0.494 -0.300
O 3.845 0.321 -0.320
N 1.291 1.510 -0.948
C 0.381 2.327 -1.500
N -0.395 3.046 -1.983
H -3.713 -2.603 1.591
H -1.721 -3.054 1.931
H -2.817 -0.424 0.182
H -1.195 0.812 -0.563
H 1.506 -0.200 0.166
H 4.682 0.701 -0.052
H 3.345 1.049 -0.703

Bond lengths, start to saddle to product (Å; atoms in order): C5-O6 1.41, 1.80, 3.03; N7-H16 1.01, 1.28, 2.12; O6-H16 2.54, 1.24, 0.96


COC1NCC(C)=C=C1C → C=O.CC1=CNCC(C)=C1 (loss of formaldehyde)

23
reactant, positions in Å
C -1.168 -0.128 -2.043
O -0.266 0.960 -1.943
C 0.495 0.985 -0.759
N -0.291 1.587 0.321
C -0.085 1.042 1.674
C -0.323 -0.453 1.537
C -1.595 -1.083 2.001
C 0.546 -0.944 0.654
C 1.165 -0.343 -0.353
C 2.483 -0.672 -0.975
H -1.758 0.050 -2.937
H -1.837 -0.191 -1.180
H -0.640 -1.078 -2.134
H 1.328 1.660 -0.979
H -1.270 1.521 0.074
H 0.928 1.266 2.000
H -0.788 1.531 2.347
H -1.602 -1.211 3.085
H -1.741 -2.057 1.541
H -2.446 -0.445 1.752
H 2.385 -0.785 -2.056
H 2.889 -1.592 -0.564
H 3.199 0.134 -0.803

23
transition state, 40 kcal/mol above the reactant
C -1.178 -0.559 -1.637
O -0.681 0.651 -1.788
C 0.706 1.258 -0.495
N 0.064 1.794 0.605
C -0.031 0.931 1.802
C -0.404 -0.440 1.297
C -1.760 -1.003 1.559
C 0.453 -0.831 0.338
C 1.332 0.006 -0.326
C 2.464 -0.456 -1.187
H -1.063 -1.216 -2.507
H -2.173 -0.618 -1.182
H -0.486 -1.198 -0.800
H 1.042 1.970 -1.235
H -0.754 2.344 0.391
H 0.940 0.931 2.295
H -0.776 1.354 2.474
H -1.880 -1.240 2.617
H -1.933 -1.907 0.980
H -2.532 -0.271 1.303
H 2.096 -0.754 -2.174
H 2.955 -1.318 -0.740
H 3.203 0.330 -1.331

23
product, -36 kcal/mol relative to the reactant
C -2.097 0.702 -1.341
O -2.489 1.682 -0.753
C 1.343 1.060 -0.537
N 0.490 1.737 0.320
C -0.169 0.997 1.389
C -0.422 -0.445 1.033
C -1.531 -1.141 1.753
C 0.395 -1.038 0.146
C 1.412 -0.287 -0.581
C 2.421 -1.014 -1.417
H -1.087 0.644 -1.768
H -2.743 -0.181 -1.472
H 0.270 -2.090 -0.084
H 1.957 1.683 -1.177
H -0.060 2.467 -0.099
H 0.442 1.041 2.300
H -1.111 1.497 1.614
H -1.370 -1.109 2.833
H -1.612 -2.182 1.449
H -2.486 -0.644 1.564
H 1.936 -1.719 -2.095
H 3.116 -1.585 -0.800
H 3.006 -0.316 -2.016

Bond lengths, start to saddle to product (Å; atoms in order): C1-H13 1.09, 1.26, 3.87; O2-C3 1.41, 1.99, 3.89; C8-H13 3.03, 1.52, 1.08